Isomers by computed energy, eV (gas phase, electronic energies; best shapes found; machine-learned potential, ±0.02 eV)

| isomer | energy |
|---|---|
| NB1NCCCC1=O | 0.00 |
| NB1NCCC=C1O | 0.25 |
| C=CCC(=O)B(N)N | 0.58 |
| NB1NC[C@@H]2C[C@]12O | 0.98 |
| C=NB(N)C(=O)CC | 1.17 |
| N/B=N/CCCC=O | 1.67 |
| NB1N2CCCC12O | 1.86 |

| isomer | energy |
|---|---|
| CC(C)=[N+]=C(C)CC=O | 0.00 |
| CC(C)(C)N=C=CC=[OH+] | 0.16 |
| CC(C)(C)[N+]#CCC=O | 0.38 |